Calculated barriers (gas phase, electronic energies; relative to separate molecules)

OB(O)C/N=C\c1ccccc1
1. OB(O)/C=N\C=C1\C=CC=CC1; barrier 2.08 ± 0.04 eV
2. O[B-](O)=C/[NH+]=C\c1ccccc1; barrier 2.62 ± 0.04 eV
3. OB(O)/C=N/[C@H]1C2=CC=CC[C@H]21; barrier 3.52 ± 0.04 eV
4. OB1CN=C[C@H]2C=CC=C[C@@H]2O1; barrier 3.72 ± 0.04 eV
5. OB(O)/C=N\[C@H]1C2=CC=CC[C@H]21; barrier 3.89 ± 0.04 eV


N#CC/N=C/[N+](=O)[O-]
1. N#CC/N=C/ON=O; barrier 2.08 ± 0.02 eV


BrC1=NNCC1.CC(S)CS
1. Br.CC(S)CSC1=NNCC1; barrier 1.63 ± 0.03 eV
2. C[C@H](CS)S[C@@]1(Br)CCNN1; barrier 1.66 ± 0.03 eV
3. C[C@H](S)CSN1NCC[C@H]1Br; barrier 1.72 ± 0.10 eV
4. C[C@H](S)CS[C@]1(Br)CCNN1; barrier 1.84 ± 0.04 eV
5. C[C@H](CS)SN1NCC[C@H]1Br; barrier 3.62 ± 0.03 eV
6. CCN/N=C(/Br)SC(C)CS; barrier 4.02 ± 0.03 eV